Retro-[4+2] cycloaddition, calculated (electronic energies, gas phase; products apart; closed-shell steps only; from a machine-learned potential)

barrier, reaction energy in kJ/mol
CC[SiH]1CC=C(NC)ON1 | C=CC(=O)NC.CC[SiH]=N | 73 ± 3 | -25 ± 3
CC1N=C=NC(=N)O1 | C/C=N/C#N.N=C=O | 85 ± 2 | -133 ± 2
C=CC1C=C(C)OC(=N)O1 | C=C/C=C\C(C)=O.N=C=O | 133 ± 3 | -26 ± 3
OCC1=C(F)COCO1 | C=C(F)C(=O)CO.C=O | 150 ± 3 | 46 ± 3
CC1=C=COCC1C | C=CC.CC#CC=O | 159 ± 1 | 11 ± 1
C=CC1=C=CCOC1=O | C#CC(=C=O)C=C.C=O | 183 ± 2 | 97 ± 2
OC1(S)ON=CCS1 | C=CN=O.OC(=S)S | 185 ± 2 | 117 ± 2
CC1CCC=C=C1CCl | C=CC.C=CC#CCCl | 202 ± 3 | 83 ± 3
CC1=COCCO1 | C=C.CC(=O)C=O | 231 ± 1 | 54 ± 1
CC1(C)CCSC=C1O | C=C.CC(C)=C(O)C=S | 243 ± 3 | 147 ± 3
CNCC1=COC(Br)=CC1 | C#CCNC.C=CC(=O)Br | 264 ± 3 | 145 ± 3
CNCC1=COC(Br)=CC1 | C#CBr.C=C(C=O)CNC | 331 ± 3 | 210 ± 3